Isomers by computed energy, kcal/mol (electronic energies, gas phase; best shapes found; from a machine-learned potential, ±0.4 kcal/mol)

BrCCc1ccco1  0.0
BrC/C=C1/C=CCO1  12.9
Br[C@@H]1C[C@]12C=CCO2  32.1
O=CCC=C=CCBr  34.1
O/C=C\C=C=CCBr  38.0

CC(Br)C(N)=O  0.0
NC(=O)CCBr  0.6
N=C(O)CCBr  12.5
N/C(O)=C\CBr  20.5
N/C(O)=C/CBr  21.0
NC1(Br)CCO1  34.4